Loss of hydrogen fluoride, calculated (gas phase, electronic energies; products apart; closed-shell steps only; machine-learned potential, ±3 kJ/mol)

(reaction energy; kJ/mol)
CC(C)(C)C(F)(Cl)CP>>CC(C)(C)/C(Cl)=C/P.F  55
CN(S)CCCCCF>>CN(S)C1CCCC1.F  -15
C[C@H]1C(=S)C[C@]1(O)F>>CC1C(=O)CC1=S.F  43
C#CC(=N)F>>C#CC#N.F  5
C=C=C[C@H](F)[C@@](C)(F)CF>>C=C=C/C(F)=C(/C)CF.F  51
CCC(F)(C=C=N)ON>>CCC(=C=C=N)ON.F  116